[1,2] shift of a group, calculated barrier and reaction energy (electronic energies, gas phase; closed-shell steps only; machine-learned potential)

(barrier, reaction energy; kJ/mol)
C=C/C(CC)=N/C[SiH3]>>C=C[C-](CC)[N+](=C)[SiH3]  128 ± 2  77 ± 2
OC(S)C#CS>>O/C=C(/S)[C]S  178 ± 2  35 ± 2
CC1CN(N)C1=O>>CC1C[NH2+]N=C1[O-]  255 ± 9  42 ± 2
N#CC(=O)CP>>[C-]#[N+]C(=O)CP  194 ± 2  68 ± 2
C=C/C(N)=C(\F)SCC(C)F>>C=CC(=[NH2+])[C@@](F)([S-])C[C@H](C)F  253 ± 3  43 ± 3
CB1CO/C1=N/C#N>>C[B-]1(C#[N+]C#N)CO1  95 ± 2  58 ± 2